Easiest reactions found, calculated (electronic energies, gas phase; products apart; machine-learned potential, ±0.6 kcal/mol)

product, barrier, reaction energy (kcal/mol)

CO[Si](C)(C)C(O)ON
CO[Si](C)(C)C=O.[NH3+][O-]	25.0	42.8
CO[Si](C)(C)C=O.NO	51.1	18.3
C=O.C[SiH](C)C(O)ON	80.9	50.8  (loss of formaldehyde)

CCC1(Cl)C=C(C)C1
C=C(C)/C=C(/Cl)CC	36.4	-4.6  (ring opening)
C=C1C=C(CC)C1.Cl	41.4	21.1  (loss of hydrogen chloride)
CCC1=CC(C)=C1.Cl	58.5	54.2  (loss of hydrogen chloride)
C=C.CC1C=C(Cl)C1	66.2	31.3  (loss of ethylene)